Calculated reactions, lowest barriers found (electronic energies, gas phase; products apart; closed-shell steps only)

CC/C=C1\[C@H](C)[C@H]1SS

| product | reaction energy (kcal/mol) | barrier (kcal/mol) | kind |
|---|---|---|---|
| C/C=C\C(=C/SS)CC | -16.8 ± 0.6 | 54.2 ± 2.1 |  |


C=C(O)[C@H](Cl)[C@H](O)Cl

| product | reaction energy (kcal/mol) | barrier (kcal/mol) | kind |
|---|---|---|---|
| C/C(O)=C/Cl.O=CCl | 7.8 ± 0.6 | 39.5 ± 0.6 |  |
| C=C(O)C(Cl)C=O.Cl | 13.4 ± 0.6 | 42.0 ± 0.6 | loss of hydrogen chloride |
| C[C@@]1(O)O[C@H](Cl)[C@H]1Cl | 2.4 ± 0.6 | 52.2 ± 0.6 |  |
| C=C(O)/C(Cl)=C\O.Cl | 14.6 ± 0.6 | 54.9 ± 0.6 | loss of hydrogen chloride |
| C=C(O)/C=C(\O)Cl.Cl | 11.3 ± 0.6 | 66.7 ± 0.6 | loss of hydrogen chloride |
| Cl.O=CCl.OC1=CC1 | 65.8 ± 0.6 | 92.0 ± 0.6 |  |
| C=C=O.OC(Cl)CCl | 16.1 ± 0.6 | 97.3 ± 0.6 | loss of ketene |


C#CC/C=C(\O)CCC

| product | reaction energy (kcal/mol) | barrier (kcal/mol) | kind |
|---|---|---|---|
| C=C1CC1C(=O)CCC | -7.3 ± 0.4 | 44.9 ± 0.4 |  |
| C=C1CC1/C(O)=C\CC | 6.2 ± 0.4 | 55.2 ± 0.4 |  |
| CCCC(=O)C1C=CC1 | -13.6 ± 0.4 | 76.7 ± 0.5 |  |
| C#C.C=C/C(O)=C\CC | 26.8 ± 0.4 | 86.1 ± 0.4 | loss of acetylene |
| CCC[C@@]1(O)[C@@]23C[C@@]12C3 | 31.9 ± 0.4 | 98.9 ± 0.4 |  |


C=C1C[C@H](SN)C(=O)C[C@@H]1C

| product | reaction energy (kcal/mol) | barrier (kcal/mol) | kind |
|---|---|---|---|
| C=C1CC(=S)C(=O)CC1C.N | 12.5 ± 0.8 | 52.0 ± 0.8 | loss of ammonia |
| C=C1C[C@H](SN)C(O)=C[C@@H]1C | 8.7 ± 0.8 | 73.6 ± 0.8 | [1,3] hydrogen shift |
| C=C(CC1SNC1=O)C(C)C | 13.1 ± 0.8 | 93.6 ± 0.8 |  |


C=C/N=C(/O)C(=C)O

| product | reaction energy (kcal/mol) | barrier (kcal/mol) | kind |
|---|---|---|---|
| OC1=C(O)N=CCC1 | -14.2 ± 0.6 | 31.3 ± 2.1 | ring closure (ring of 6) |
| O[C@]12CC=N[C@@]1(O)C2 | 5.4 ± 0.6 | 50.7 ± 2.1 |  |
| C=C1OCCN=C1O | -10.8 ± 0.6 | 65.5 ± 0.6 |  |


C=COC(N)(O)CNC

| product | reaction energy (kcal/mol) | barrier (kcal/mol) | kind |
|---|---|---|---|
| CC=O.CNCC(N)=O | -11.4 ± 0.6 | 27.9 ± 0.6 | loss of acetaldehyde |
| CC=O.CNCC(=N)O | 0.7 ± 0.6 | 30.9 ± 0.6 | loss of acetaldehyde |
| C=CO.CNCC(N)=O | -2.1 ± 0.6 | 34.2 ± 0.6 |  |
| C=COC(=O)CNC.N | 1.9 ± 0.6 | 37.2 ± 0.6 | loss of ammonia |
| C=CO/C(N)=C/NC.O | 21.8 ± 0.6 | 55.4 ± 0.7 | loss of water |
| C=COC(N)=O.CNC | -3.1 ± 0.6 | 77.4 ± 0.6 | loss of dimethylamine |


C=COC/C(F)=C\C

| product | reaction energy (kcal/mol) | barrier (kcal/mol) | kind |
|---|---|---|---|
| C=C(F)C(C)CC=O | -19.4 ± 0.6 | 31.9 ± 0.6 | [3,3] sigmatropic shift |
| C=C(F)CC.C=C=O | 1.6 ± 0.6 | 51.8 ± 0.6 | loss of ketene |
| C=COCC#CC.F | 23.8 ± 0.6 | 75.1 ± 0.6 | loss of hydrogen fluoride |
| C=COC=C=CC.F | 25.9 ± 0.6 | 78.6 ± 0.6 | loss of hydrogen fluoride |


CO/C(=C/N)NN

| product | reaction energy (kcal/mol) | barrier (kcal/mol) | kind |
|---|---|---|---|
| CO.NC=C=NN | 26.6 ± 0.5 | 71.3 ± 0.5 | loss of methanol |